Lowest calculated barriers found (electronic energies, gas phase; reactants and products apart)

Br.N#CC(F)F

| product | barrier (kJ/mol) | reaction energy (kJ/mol) |
|---|---|---|
| N=C(Br)C(F)F | 162 ± 2 | -48 ± 2 |
| FC(F)[C]NBr | 174 ± 2 | +146 ± 2 |
| F.N#CC(F)Br | 243 ± 2 | -2 ± 2 |

---

Br.N#Cc1ccc(C#N)cc1

| product | barrier (kJ/mol) | reaction energy (kJ/mol) |
|---|---|---|
| N#Cc1ccc(C(=N)Br)cc1 | 135 ± 3 | -28 ± 3 |
| N#CC1=CC=C(C#N)C(Br)C1 | 210 ± 3 | +49 ± 3 |
| N#CC1=C[C@H](Br)[C@@H](C#N)C=C1 | 226 ± 4 | +73 ± 3 |
| N#CC1=CCC(=C=NBr)C=C1 | 244 ± 9 | +227 ± 3 |

---

Br.N#Cc1ccc(N)cc1

| product | barrier (kJ/mol) | reaction energy (kJ/mol) |
|---|---|---|
| N=C(Br)c1ccc(N)cc1 | 111 ± 3 | -23 ± 3 |
| N#CC1=CCC(N)(Br)C=C1 | 120 ± 3 | +60 ± 3 |
| N#C[C@H]1C=CC(N)=C[C@@H]1Br | 151 ± 3 | +69 ± 3 |
| N#CC1=CC=C(N)C(Br)C1 | 185 ± 3 | +40 ± 3 |
| N#C[C@@]1(Br)C=C[C@@H](N)C=C1 | 217 ± 3 | +117 ± 3 |

---

Br.COC(=O)C#N

| product | barrier (kJ/mol) | reaction energy (kJ/mol) |
|---|---|---|
| COC(O)(Br)C#N | 110 ± 2 | +21 ± 2 |
| CO.N#CC(=O)Br | 138 ± 2 | +71 ± 2 |
| COC(=O)C(=N)Br | 161 ± 2 | -33 ± 2 |